Lowest calculated barriers found (gas phase, no zero-point energy; reactants and products apart; ±0.8 kcal/mol)

Reactant: FS[C@]12C[C@H]1C2.NNC1NP1N
Product: F.N=P[C@@H](NN)NS[C@]12C[C@H]1C2
Barrier: 30.9 kcal/mol
Reaction energy: -3.2 kcal/mol

Reactant: CS(=O)(=O)CC(=O)C(=O)CCN
Product: CS1(=O)=CC(=O)C(O)(CCN)O1
Barrier: 45.7 kcal/mol
Reaction energy: +23.2 kcal/mol

Reactant: CS(=O)(=O)CC(=O)C(=O)CCN
Product: C=S1(=O)CC(=O)C(O)(CCN)O1
Barrier: 51.6 kcal/mol
Reaction energy: +43.6 kcal/mol

Reactant: CS(=O)(=O)CC(=O)C(=O)CCN
Product: CS(=O)(O)=CC(=O)C(=O)CCN
Barrier: 53.3 kcal/mol
Reaction energy: +28.8 kcal/mol

Reactant: CS(=O)(=O)CC(=O)C(=O)CCN
Product: CS(=O)(=O)CC(=O)/C(O)=C/CN
Barrier: 57.1 kcal/mol
Reaction energy: +7.6 kcal/mol

Reactant: CS(=O)(=O)CC(=O)C(=O)CCN
Product: CS(=O)(=O)/C=C(/O)C(=O)CCN
Barrier: 68.7 kcal/mol
Reaction energy: +4.2 kcal/mol